Lowest calculated barriers found (gas phase, no zero-point energy; reactants and products apart; closed-shell steps only)

Reactant: C=C(C)[C@@H](Cl)C(=N)[C@H](C)O
Product: C[C@@H]1OC[C@@H](C)[C@@H](Cl)C1=N
Reaction energy: -41 ± 3 kJ/mol
Barrier: 280 ± 3 kJ/mol

Reactant: C=C(C)[C@@H](Cl)C(=N)[C@H](C)O
Product: C=C1C[C@](N)([C@H](C)O)[C@@H]1Cl
Reaction energy: 45 ± 3 kJ/mol
Barrier: 285 ± 9 kJ/mol

Reactant: C=C(C)[C@@H](Cl)C(=N)[C@H](C)O
Product: C=C(C)C(Cl)/C(N)=C(/C)O
Reaction energy: 15 ± 3 kJ/mol
Barrier: 296 ± 3 kJ/mol

Reactant: C=C(C)[C@@H](Cl)C(=N)[C@H](C)O
Product: C=CC(=N)C(Cl)C(=C)C.O
Reaction energy: 69 ± 3 kJ/mol
Barrier: 300 ± 3 kJ/mol

Reactant: C=C(C)[C@@H](Cl)C(=N)[C@H](C)O
Product: C[C@@H]1OC[C@H](C)[C@@H](Cl)C1=N
Reaction energy: -38 ± 3 kJ/mol
Barrier: 301 ± 3 kJ/mol

Reactant: C=C(C)[C@@H](Cl)C(=N)[C@H](C)O
Product: C[C@H](O)C1=NC[C@H](C)[C@H]1Cl
Reaction energy: -65 ± 3 kJ/mol
Barrier: 395 ± 3 kJ/mol

Reactant: C=C(C)[C@@H](Cl)C(=N)[C@H](C)O
Product: C=C(C)C(Cl)C#N.CCO
Reaction energy: 65 ± 3 kJ/mol
Barrier: 415 ± 9 kJ/mol

Reactant: ON1C=COC1.S=C1CNS1
Product: ON1COCC1SC1=CNS1
Reaction energy: -52 ± 3 kJ/mol
Barrier: 129 ± 3 kJ/mol

Reactant: ON1C=COC1.S=C1CNS1
Product: ON1COC(N2CC(=S)S2)C1
Reaction energy: -105 ± 3 kJ/mol
Barrier: 177 ± 3 kJ/mol